Computed reactant, transition state and product (gas phase, no zero-point energy; ±0.7 kcal/mol)

C[BH2-][O+](C)CCC=N → C.CBOCCC=N (loss of methane)

Reactant (Å):
C -0.98 -1.28 -1.83
C 0.19 -1.48 -0.92
N -2.13 -1.72 -1.53
C 0.92 -0.18 -0.65
O 0.05 0.74 0.05
C -0.03 2.02 -0.58
H -0.78 -0.75 -2.77
H -0.15 -1.93 0.01
H 0.91 -2.16 -1.40
H -2.80 -1.51 -2.26
H 1.24 0.29 -1.57
H 1.80 -0.33 -0.02
H -0.78 2.59 -0.04
H 0.94 2.53 -0.51
H -0.32 1.89 -1.62
C 0.23 -0.55 2.35
B 0.39 0.89 1.68
H -0.77 -0.98 2.21
H 0.37 -0.43 3.42
H 0.96 -1.29 2.03
H -0.43 1.70 2.01
H 1.52 1.33 1.65

Transition state (Å), 62.5 kcal/mol above it:
C -1.05 -1.53 -1.89
C 0.12 -1.60 -0.96
N -2.14 -2.14 -1.63
C 0.74 -0.23 -0.75
O -0.20 0.65 -0.17
C 0.68 2.42 -0.05
H -0.91 -0.94 -2.80
H -0.20 -2.04 -0.02
H 0.88 -2.25 -1.41
H -2.82 -1.99 -2.38
H 1.03 0.19 -1.72
H 1.63 -0.31 -0.12
H 0.71 3.19 0.70
H 1.66 2.13 -0.42
H -0.06 2.61 -0.81
C 0.09 -0.44 2.26
B -0.11 0.86 1.35
H -0.80 -1.08 2.17
H 0.18 -0.16 3.31
H 0.96 -1.05 2.00
H -1.03 1.57 1.66
H 1.00 1.52 1.40

Product (Å), at -44.0 kcal/mol:
C -1.30 -1.79 -2.01
C -0.07 -1.69 -1.16
N -2.32 -2.45 -1.61
C 0.34 -0.24 -0.95
O -0.73 0.52 -0.40
C 2.00 2.62 0.81
H -1.27 -1.27 -2.97
H -0.26 -2.18 -0.21
H 0.75 -2.21 -1.66
H -3.06 -2.41 -2.31
H 0.58 0.23 -1.91
H 1.22 -0.18 -0.32
H 2.10 3.64 1.17
H 2.87 2.36 0.22
H 1.11 2.54 0.19
C -0.26 -0.29 2.03
B -1.02 0.52 0.92
H -0.94 -1.05 2.43
H -0.02 0.37 2.87
H 0.65 -0.79 1.72
H -1.96 1.20 1.21
H 1.92 1.94 1.66

Changing bonds at start, saddle and product (Å; atoms numbered as listed): O5–C6 1.43, 1.99, 3.65; B17–H22 1.21, 1.28, 3.35; C6–H22 2.80, 1.74, 1.09


C=C(O)N1N=CCC(OC)S1 → C=C/N=N/C(=C)O.COC=S (retro-[4+2] cycloaddition)

Reactant (Å):
C 0.36 2.80 1.26
C -0.68 1.98 1.05
O -1.95 2.40 1.16
N -0.56 0.62 0.62
N -1.74 -0.10 0.82
C -1.69 -1.29 0.35
C -0.56 -1.78 -0.49
C 0.85 -1.60 0.09
O 1.85 -1.59 -0.89
C 1.85 -0.48 -1.77
S 0.86 -0.18 1.22
H 1.37 2.45 1.13
H 0.16 3.82 1.53
H -2.50 1.60 1.17
H -2.58 -1.89 0.49
H -0.70 -2.81 -0.79
H -0.60 -1.16 -1.40
H 1.10 -2.44 0.73
H 1.02 -0.51 -2.48
H 2.78 -0.53 -2.32
H 1.81 0.46 -1.22

Transition state (Å), 34.4 kcal/mol above it:
C -0.50 3.11 0.32
C -1.25 2.07 0.69
O -2.23 2.15 1.61
N -1.02 0.81 0.08
N -1.96 -0.04 0.40
C -1.74 -1.29 -0.04
C -0.58 -1.65 -0.70
C 1.03 -1.54 0.53
O 2.02 -1.85 -0.35
C 2.66 -0.77 -1.00
S 0.85 -0.04 1.26
H 0.28 2.96 -0.40
H -0.66 4.09 0.76
H -2.66 1.28 1.60
H -2.47 -2.01 0.28
H -0.46 -2.68 -1.02
H -0.11 -0.89 -1.32
H 0.77 -2.42 1.10
H 1.94 -0.11 -1.48
H 3.31 -1.22 -1.74
H 3.24 -0.18 -0.29

Product (Å), at 11.6 kcal/mol:
C -0.50 2.64 -0.70
C -1.15 1.68 -0.03
O -1.74 1.86 1.16
N -1.20 0.40 -0.62
N -1.83 -0.42 0.10
C -1.87 -1.74 -0.40
C -0.90 -2.30 -1.12
C 1.27 -1.05 1.40
O 1.93 -0.97 0.26
C 2.58 0.27 -0.03
S 1.09 0.10 2.53
H -0.08 2.40 -1.66
H -0.41 3.64 -0.30
H -2.08 0.99 1.41
H -2.73 -2.30 -0.05
H -0.97 -3.33 -1.42
H -0.02 -1.73 -1.40
H 0.83 -2.04 1.49
H 1.85 1.07 -0.09
H 3.07 0.12 -0.99
H 3.31 0.51 0.74

Bond lengths, start to saddle to product (Å; atoms in order): N4–S11 1.73, 2.37, 3.91; C7–C8 1.54, 2.03, 3.56


C=C(C=O)CC(N)(S)NC → C=C(C=O)CC([NH3+])([S-])NC ([1,3] hydrogen shift)

Reactant (Å):
C 1.57 -1.28 -1.67
C 1.46 -0.84 -0.41
C 2.57 -0.02 0.10
O 2.60 0.52 1.18
C 0.28 -1.19 0.46
C -0.79 -0.09 0.63
N -0.36 0.86 1.63
S -2.35 -0.87 1.23
N -1.13 0.40 -0.70
C -1.99 1.58 -0.76
H 2.44 -1.03 -2.27
H 0.80 -1.88 -2.14
H 3.43 0.08 -0.60
H 0.63 -1.44 1.46
H -0.21 -2.05 0.03
H 0.62 1.11 1.52
H -0.94 1.68 1.65
H -2.00 -0.83 2.52
H -0.28 0.58 -1.22
H -2.18 1.82 -1.80
H -2.95 1.36 -0.28
H -1.57 2.47 -0.28

Transition state (Å), 26.2 kcal/mol above it:
C 1.62 -1.12 -1.74
C 1.46 -0.83 -0.44
C 2.55 -0.08 0.21
O 2.51 0.34 1.35
C 0.26 -1.25 0.36
C -0.83 -0.19 0.55
N -0.37 0.79 1.65
S -2.25 -0.86 1.48
N -1.14 0.41 -0.71
C -2.20 1.40 -0.75
H 2.51 -0.81 -2.27
H 0.87 -1.66 -2.29
H 3.44 0.09 -0.42
H 0.57 -1.59 1.35
H -0.23 -2.09 -0.13
H 0.63 0.76 1.84
H -0.66 1.74 1.43
H -1.30 0.17 2.32
H -0.31 0.73 -1.17
H -2.32 1.73 -1.78
H -3.12 0.96 -0.41
H -2.00 2.29 -0.13

Product (Å), at 13.7 kcal/mol:
C 1.56 -1.36 -1.72
C 1.39 -0.91 -0.47
C 2.44 -0.02 0.04
O 2.38 0.63 1.07
C 0.19 -1.28 0.38
C -0.91 -0.22 0.55
N -0.36 0.76 1.73
S -2.40 -0.88 1.25
N -1.05 0.53 -0.64
C -2.12 1.51 -0.74
H 2.43 -1.10 -2.29
H 0.82 -2.00 -2.19
H 3.34 0.06 -0.60
H 0.51 -1.61 1.37
H -0.31 -2.12 -0.09
H 0.64 0.98 1.64
H -0.95 1.58 1.73
H -0.56 0.24 2.58
H -0.17 0.87 -1.01
H -2.11 1.92 -1.74
H -3.07 1.01 -0.55
H -2.03 2.34 -0.03

Bond lengths, start to saddle to product (Å; atoms in order): S8–H18 1.34, 1.64, 2.53; N7–H18 2.52, 1.30, 1.02